Calculated reaction energies (gas phase, electronic energies; ±0.7 kcal/mol)

product, reaction energy (kcal/mol)

Start: C=C1OCCON1C#CC
C=C(N=C=CC)OCC=O	-45.7
C#COCCON=C=CC	+24.5
C=CON(C#CC)C(=C)O	+6.3